Calculated reaction energies (gas phase, no zero-point energy; reactants and products apart; closed-shell steps only; from a machine-learned potential)

**CC1(C)CC=C(O)COC1**
* C=C(O)CCC(C)(C)C=O, reaction energy -2.9 ± 0.4 kcal/mol
* C=CC(O)COCC(=C)C, reaction energy 22.7 ± 0.4 kcal/mol
* C=C(O)/C=C\C(C)(C)CO, reaction energy 10.5 ± 0.4 kcal/mol
* COCC(C)(C)CC=C=O, reaction energy 10.4 ± 0.4 kcal/mol
**FC1=N[C]CC1**
* FC1=NC=CC1, reaction energy -62.1 ± 2.0 kcal/mol  ([1,2] hydrogen shift)
* C=C=NC(=C)F, reaction energy -31.2 ± 2.0 kcal/mol  (ring opening)
**C=CC1=C(C)COC=N1**
* C=CC1=NCOC=C1C, reaction energy 4.8 ± 0.6 kcal/mol  ([1,5] hydrogen shift)
* C=C[C@@]12N[C@@H]1OC=C2C, reaction energy 21.4 ± 0.6 kcal/mol
* C=CC1=N[C@@H]2O[C@@H]2[C@H]1C, reaction energy 12.7 ± 0.6 kcal/mol
* C[C@@]12CO[C@H]3CC=C1N32, reaction energy 42.2 ± 0.7 kcal/mol
**C/N=C/CF.C=NC1=NC1**
* C=NC1=CN1C(CF)NC, reaction energy 13.6 ± 0.7 kcal/mol  (addition)
* C/N=C(/CF)N1C/C1=N/C, reaction energy -24.5 ± 0.7 kcal/mol  (addition)
**CC[Si@@]1(C)O[C@H]1C**
* C=C[Si](C)(O)CC, reaction energy -28.6 ± 0.5 kcal/mol
* C=[Si](CC)C(C)O, reaction energy 40.2 ± 0.5 kcal/mol
* C[C]O[SiH](C)CC, reaction energy 31.6 ± 0.5 kcal/mol
* C/C=[Si](/C)C(C)O, reaction energy 39.0 ± 0.5 kcal/mol
**C=C1SPS1.C=NCNC**
* C=C1SP(N(C)CNC)S1, reaction energy -38.8 ± 0.7 kcal/mol  (addition)
* CN/C=N\CCC1SPS1, reaction energy -30.3 ± 0.7 kcal/mol  (addition)
**C/C=C/C=C=O.C/C=N/C=C=S**
* C/C=N/C=C1/SC(C)C=CC1=O, reaction energy -50.4 ± 0.8 kcal/mol  ([4+2] cycloaddition)
* C/C=N/[C@@H]1C(=S)C(=O)C=C[C@H]1C, reaction energy -49.6 ± 0.8 kcal/mol  ([4+2] cycloaddition)
**CSCC(C)=N.NC1OC=C1F**
* CC(=N)NC1OC=C1F.CSC, reaction energy -2.6 ± 0.8 kcal/mol
**COC(C)=C=CCCF**
* C=O.CC#CCCCF, reaction energy 11.1 ± 0.6 kcal/mol  (loss of formaldehyde)
* C#CC(C)OC.C=CF, reaction energy 30.7 ± 0.6 kcal/mol
* CC(=O)/C(C)=C\CCF, reaction energy -35.6 ± 0.6 kcal/mol  ([1,3] shift of a group)
* C=C=C=CCCF.CO, reaction energy 29.1 ± 0.6 kcal/mol  (loss of methanol)
**C=NCC#CC(N)=O**
* C#N.C=C=CC(N)=O, reaction energy -3.1 ± 0.6 kcal/mol  (loss of hydrogen cyanide)
* C=NCC#CC(=N)O, reaction energy 12.8 ± 0.6 kcal/mol  ([1,3] hydrogen shift)
* C=NC=C=C=C(N)O, reaction energy 24.1 ± 0.6 kcal/mol  ([1,5] hydrogen shift)
* NC1=C=C2CN2CO1, reaction energy 54.1 ± 0.6 kcal/mol
* O=C1C#CCNCN1, reaction energy 11.7 ± 0.6 kcal/mol
* NC(=O)C1=CC=NC1, reaction energy -42.8 ± 0.6 kcal/mol
* C#CCN=C.N=C=O, reaction energy 15.7 ± 0.6 kcal/mol  (loss of isocyanic acid)
**C=CC(O)C(=C)N(C)C**
* C=C(N(C)C)C1(O)CC1, reaction energy 4.2 ± 0.6 kcal/mol
* C=C([C@@H]1O[C@H]1C)N(C)C, reaction energy 5.9 ± 0.6 kcal/mol
* C=C[C@@]1(O)C[C@@H]1N(C)C, reaction energy 5.8 ± 0.6 kcal/mol
* C#C.C/C(=C\O)N(C)C, reaction energy 39.5 ± 0.6 kcal/mol  (loss of acetylene)
* C#CN(C)C.C/C=C/O, reaction energy 38.6 ± 0.6 kcal/mol
* C=C=CC(=C)N(C)C.O, reaction energy 21.2 ± 0.6 kcal/mol  (loss of water)
* C=CC=O.C=CN(C)C, reaction energy 11.4 ± 0.6 kcal/mol
**C[C@@H]1N2N=C(O)C[C@]12C**
* C[C@@H]1N2NC(=O)C[C@]12C, reaction energy -10.4 ± 0.6 kcal/mol  ([1,3] hydrogen shift)
* C=C[C@@]1(C)C[C@H](O)N=N1, reaction energy 0.9 ± 0.6 kcal/mol
* C[C@@H]1C=C(O)N=N[C@H]1C, reaction energy -1.2 ± 0.6 kcal/mol
* CC1=C[C@@H](O)N=N[C@H]1C, reaction energy 3.3 ± 0.6 kcal/mol
* C=C1C[C@@H](O)N=N[C@H]1C, reaction energy 4.8 ± 0.6 kcal/mol
* C=C1CC(O)=NNC1C, reaction energy -10.5 ± 0.6 kcal/mol
* CC1N(N=C=O)C1(C)C, reaction energy 6.4 ± 0.7 kcal/mol